Calculated reactions, lowest barriers found (gas phase, no zero-point energy; products apart; closed-shell steps only)

# C/C=C1/[C@@H]2C[C@@H](C2)[C@H]1C

| product | barrier (eV) | reaction energy (eV) |
|---|---|---|
| C/C=C1\C(C)=CCC1C | 3.00 ± 0.09 | -0.74 ± 0.02 |
| C.C=CC1=C[C@@H]2C[C@H]1C2 | 3.85 ± 0.02 | 1.27 ± 0.02 |